Computed reactions, easiest found (gas phase, no zero-point energy; reactants and products apart; closed-shell steps only)

reaction, barrier, reaction energy (kcal/mol)
C=NCCC#CO -> C=[NH+]CCC#C[O-] | 25.6 ± 0.6 | 22.3 ± 0.5
C=NCCC#CO -> C=NC1C/C1=C\O | 73.0 ± 2.1 | -5.8 ± 0.5
C=C1NCS1.CC(Br)C1=NS1 -> C[C@@H](Br)[C@]1(CC2=NCS2)NS1 | 7.4 ± 0.8 | -40.4 ± 0.8
C=C1NCS1.CC(Br)C1=NS1 -> C/C(Br)=C1/SN1CC1NCS1 | 41.8 ± 2.1 | -10.0 ± 0.8
NCC(CN)SN -> N.NCC(=S)CN | 60.0 ± 0.5 | 7.5 ± 0.5
NCC(CN)SN -> NCCC(N)[NH2+][S-] | 71.6 ± 0.5 | 4.1 ± 0.5
NCC(CN)SN -> C=N.NCCSN | 106.9 ± 0.5 | 23.5 ± 0.5